Calculated reaction energies (gas phase, electronic energies; relative to separate molecules; ±2 kJ/mol)

Reactions of CCC1CS1.CS
→ CCC([S-])C[SH+]C: energy change 109 kJ/mol
→ CCC(C)SSC: energy change -113 kJ/mol